[2+2] cycloaddition, calculated (gas phase, no zero-point energy; relative to separate molecules; machine-learned potential, ±4 kJ/mol)

reaction energy in kJ/mol
- C=C1OC1=C=O.N#COC(=S)Cl → C=C1OC12C(=O)N=C2OC(=S)Cl: -188
- C=C1OC1=C=O.N#COC(=S)Cl → C=C1O[C@]12C(=O)S[C@]2(Cl)OC#N: -234
- C1=C(C2CN2)S1.CC1CC12C=C2 → CC1CC12C1C3[C-](C4CN4)[S+]3C12: -138
- C=C(CC)SO.CC(Br)C=C=N → CC[C@]1(SO)CC(=N)[C@@H]1[C@@H](C)Br: -122
- C=C([SiH3])C=N.C=C/C=C1/CS1 → C=C[C@H]1[C@]2(CS2)C[C@]1([SiH3])C=N: -88